Calculated reactions, lowest barriers found (gas phase, electronic energies; reactants and products apart; closed-shell steps only; machine-learned potential)

{
  "reactant": "OCC1BCCC1",
  "reactions_kcal_mol": [
    {
      "product": "BCCC/C=C/O",
      "barrier": 20.5,
      "reaction_energy": 17.0,
      "error": 0.5
    },
    {
      "product": "BC(CO)CC=C",
      "barrier": 40.1,
      "reaction_energy": 27.4,
      "error": 0.5
    },
    {
      "product": "C=C1BCCC1.O",
      "barrier": 55.2,
      "reaction_energy": 8.2,
      "error": 0.5,
      "type": "loss of water"
    }
  ]
}
{
  "reactant": "C/N=C(\\N=O)C(=S)CO",
  "reactions_kcal_mol": [
    {
      "product": "C=N/C(=N\\O)C(=S)CO",
      "barrier": 19.8,
      "reaction_energy": -20.4,
      "error": 2.1,
      "type": "[1,5] hydrogen shift"
    },
    {
      "product": "CNC1=NOS/C1=C\\O",
      "barrier": 37.3,
      "reaction_energy": -24.0,
      "error": 2.1
    }
  ]
}
{
  "reactant": "CC(F)(Cl)CO.SC1=COPC1",
  "reactions_kcal_mol": [
    {
      "product": "C[C@](F)(Cl)CO[C@@]1(S)COPC1",
      "barrier": 57.1,
      "reaction_energy": -11.9,
      "error": 0.9,
      "type": "addition"
    },
    {
      "product": "C[C@](F)(Cl)[C@H](O)[C@H]1OPC[C@@H]1S",
      "barrier": 86.7,
      "reaction_energy": -19.6,
      "error": 0.9,
      "type": "addition"
    }
  ]
}
{
  "reactant": "CN1C(O)CC1(C)C",
  "reactions_kcal_mol": [
    {
      "product": "CNC(C)(C)CC=O",
      "barrier": 38.6,
      "reaction_energy": -5.2,
      "error": 0.6
    },
    {
      "product": "C/N=C/O.C=C(C)C",
      "barrier": 65.4,
      "reaction_energy": 8.4,
      "error": 2.1,
      "type": "retro-[2+2] cycloaddition"
    },
    {
      "product": "C=CO.CN=C(C)C",
      "barrier": 67.9,
      "reaction_energy": 17.9,
      "error": 2.1,
      "type": "retro-[2+2] cycloaddition"
    },
    {
      "product": "C=NC(C)(C)CCO",
      "barrier": 68.4,
      "reaction_energy": 0.3,
      "error": 2.1
    },
    {
      "product": "CN(C=O)C(C)(C)C",
      "barrier": 81.7,
      "reaction_energy": -20.4,
      "error": 0.6
    }
  ]
}